Calculated reactions and barriers (gas phase, electronic energies; products apart; closed-shell steps only)

reactant: C[Se]C([CH:2]=[CH2:1])[C:3]#C[CH3:4]
product: C[Se][C@@H]1[C@H:2]([CH3:1])[C:3]1=C=[CH2:4]
bonds: broken C4–H5; formed C1–H5, C2–C3
barrier: 59 ± 1 kcal/mol
reaction energy: +17 ± 1 kcal/mol

reactant: C[Se][CH:2](C=[CH2:1])[C:3]#[C:4]C
product: C[Se][C:2]1=C[CH2:1][C:4](C)=[CH:3]1
bonds: broken C2–H5; formed C1–C4, C3–H5
barrier: 70 ± 1 kcal/mol
reaction energy: -34 ± 1 kcal/mol

reactant: C[Se][CH:3](C#[C:4]C)[CH:2]=[CH2:1]
product: C[Se][CH:3]=C=[CH:4]C.[CH:1]#[CH:2]
bonds: broken C1–H5, C2–C3; formed C4–H5
barrier: 74 ± 1 kcal/mol
reaction energy: +42 ± 1 kcal/mol

reactant: C[Se:3][CH:2](C=[CH2:1])[C:4]#[C:5]C
product: C[Se:3][C:4]1=[CH:2]C=[CH:1][CH:5]1C
bonds: broken C1–H6, C2–Se3; formed C1–C5, Se3–C4, C5–H6
barrier: 77 ± 1 kcal/mol
reaction energy: -31 ± 1 kcal/mol


reactant: N=CC(=[C:1]=NN)[CH:2]1[CH2:3][CH2:4]1
product: N=CC(/[CH:1]=N\N)=[CH:2]/[CH:3]=[CH2:4]
bonds: broken C2–C4, C3–H5; formed C1–H5
barrier: 52 ± 2 kcal/mol
reaction energy: -21 ± 1 kcal/mol

reactant: N=CC(C1CC1)=[C:1]=N[NH2:2]
product: N=C/C(C1CC1)=[CH:1]\N=[NH:2]
bonds: broken N2–H3; formed C1–H3
barrier: 62 ± 1 kcal/mol
reaction energy: -4 ± 1 kcal/mol

reactant: N=CC(=C=NN)[CH:1]1[CH2:2][CH2:3]1
product: N=CC(=C=NN)[CH2:1][CH:3]=[CH2:2]
bonds: broken C1–C2, C3–H4; formed C1–H4
barrier: 65 ± 2 kcal/mol
reaction energy: -3 ± 1 kcal/mol